Isomers by computed energy, kcal/mol (electronic energies, gas phase; best shapes found; ±0.6 kcal/mol)

| isomer | energy |
|---|---|
| C/C(O)=C/C(=O)C1CCC1 | 0 |
| CC(=O)/C=C(\O)C1CCC1 | 0 |
| C=C(O)/C=C(\O)C1CCC1 | 19 |
| CC1=CC(O)(C2CCC2)O1 | 33 |

| isomer | energy |
|---|---|
| BrCC1=NCC=N1 | 0 |
| Cc1nccn1Br | 8 |
| C=C1N=CCN1Br | 31 |

| isomer | energy |
|---|---|
| CC(C)(C)CC1=CC(=O)C(O)CO1 | 0 |
| CC(=O)/C(O)=C\C(=O)CC(C)(C)C | 2 |
| CC(C)(C)CC1=CC(O)=COCO1 | 24 |
| CC(C)(C)CC(=O)/C=C(/O)C1CO1 | 26 |

| isomer | energy |
|---|---|
| CCO[C@@]1(Br)CC[C@H]1C#N | 0 |
| CCOC1(Br)CCC=C=N1 | 35 |
| CCO[C@@H]1N=C=CC[C@@H]1Br | 42 |

| isomer | energy |
|---|---|
| [SiH3]C1C=CC=C1 | 0 |
| [SiH3]C1=CCC=C1 | 2 |
| [SiH3]/C=C1\C=CC1 | 30 |
| [SiH3]C1=C[C@@H]2C[C@H]12 | 48 |
| [SiH3][C@@H]1[C@H]2C=C[C@@H]12 | 51 |
| [SiH2]=CC1C=CC1 | 53 |

| isomer | energy |
|---|---|
| NCC(=O)/C=C(\O)CCF | 0 |
| NC/C(O)=C/C(=O)CCF | 1 |
| [CH-]=C(O)C[NH2+]C(=O)CCF | 99 |

| isomer | energy |
|---|---|
| FC(F)C1C=CC=C1 | 0 |
| FC(F)C1=CCC=C1 | 0 |
| FC(F)/C=C1\C=CC1 | 29 |
| FC(F)[C@H]1[C@@H]2C=C[C@@H]21 | 48 |

| isomer | energy |
|---|---|
| CS(=O)(=O)C1=CCC=C1 | 0 |
| CS(=O)(=O)C1C=CC=C1 | 1 |
| CS(=O)(=O)/C=C1\C=CC1 | 27 |
| CS(=O)(=O)[C@H]1[C@@H]2C=C[C@@H]21 | 47 |
| CS(=O)(=O)CC1=CC=C1 | 61 |
| C=S(=O)(O)C1C2C=CC21 | 93 |
| CS(=O)(O)=CC1=CC=C1 | 99 |

| isomer | energy |
|---|---|
| O=C(CC(=O)OC(F)(F)F)CC1CC1 | 0 |
| O=C(O)/C=C(/CC1CC1)OC(F)(F)F | 6 |
| O=C(/C=C(/O)OC(F)(F)F)CC1CC1 | 21 |
| O/C(=C/C(O)=C\C1CC1)OC(F)(F)F | 32 |

| isomer | energy |
|---|---|
| CS[C@@]12OC[C@]1(C)O[C@H](N)S2 | 0 |
| CS[C@@]1(SC=N)OC[C@]1(C)O | 12 |
| CS[C@@]12OC[C@]1(C)ONCS2 | 42 |
| C=NO[C@@]1(C)CO[C@]1(S)SC | 47 |
| CSC1(SCNO)OC=C1C | 55 |